Isomers by computed energy, kJ/mol (gas phase, no zero-point energy; best shapes found)

CC(=O)C(C)(F)CO < COC/C(F)=C(/C)O < CO/C(C)=C(/F)CO
0, 109 ± 2, 128 ± 2

C=C(C)[C@H]1CC[C@H](N)C1 < CC1(C)[C@H]2C[C@H](N)C[C@H]21 < C=C(C)C(C)CCC=N < C=C(C)C(CC)CC=N < C=C(C)C(C)C/C=C/N
0, 28 ± 3, 43 ± 3, 45 ± 3, 51 ± 3

N[C@H]1CC[C@H](c2ccccc2)C1 < CC(CCC=N)c1ccccc1 < CCC(CC=N)c1ccccc1
0, 41 ± 4, 46 ± 4

O=C1CCPO1 < O=CCCP=O < OC1=CCPO1 < O=C(O)CC=P < O=C=CCPO < OC12CCP1O2
0, 70 ± 2, 90 ± 2, 100 ± 2, 126 ± 2, 157 ± 2

C=C(Cl)C(C)Br < C/C=C(/Cl)CBr < C=C(C)C(Cl)Br < C[C@H]1C[C@@]1(Cl)Br
0, 3 ± 2, 10 ± 2, 52 ± 2

OC1CCC=C1C[SiH3] < C=C/C(C[SiH3])=C(\C)O < C=C(O)/C(=C\C)C[SiH3] < C=C[C@]1([C@H](C)O)C[SiH2]1 < C/C=C(\C[SiH2-])C(C)=[OH+]
0, 43 ± 2, 58 ± 2, 114 ± 2, 240 ± 9